Computed reactions, easiest found (gas phase, electronic energies; reactants and products apart; ±3 kJ/mol)

# C#CCCC(=O)F.CN
1. C#CCCC(=O)NC.F; activation energy 83 kJ/mol   ΔE = -49 kJ/mol
2. C#CCCC(O)(F)NC; activation energy 122 kJ/mol   ΔE = -33 kJ/mol
3. C#CCC.CNC(=O)F; activation energy 293 kJ/mol   ΔE = -47 kJ/mol
4. C#CCCC(O)(F)CN; activation energy 340 kJ/mol   ΔE = -52 kJ/mol

# CN.O=C(F)CC(F)F
1. CNC(O)(F)CC(F)F; activation energy 98 kJ/mol   ΔE = -43 kJ/mol

# C=CCCC(=O)F.CN
1. C=CCCC(=O)NC.F; activation energy 85 kJ/mol   ΔE = -47 kJ/mol
2. C=CCCC(O)(F)NC; activation energy 123 kJ/mol   ΔE = -24 kJ/mol

# BC.O=C(O)CCC(=O)F
1. CBOC(=O)CCC(=O)F.[H][H]; activation energy 81 kJ/mol   ΔE = -92 kJ/mol
2. BOC(=O)CCC(=O)F.C; activation energy 104 kJ/mol   ΔE = -107 kJ/mol

# BC.NCCC(=O)F
1. CBF.NCCC=O; activation energy 53 kJ/mol   ΔE = -149 kJ/mol
2. CBC(N)CC(=O)F.[H][H]; activation energy 109 kJ/mol   ΔE = 15 kJ/mol
3. BF.CC(=O)CCN; activation energy 114 kJ/mol   ΔE = -122 kJ/mol

# BC.O=C(F)CB(O)O
1. CBF.O=CCB(O)O; activation energy 54 kJ/mol   ΔE = -165 kJ/mol
2. CBC(B(O)O)C(=O)F.[H][H]; activation energy 100 kJ/mol   ΔE = -28 kJ/mol
3. BF.CC(=O)CB(O)O; activation energy 123 kJ/mol   ΔE = -140 kJ/mol
4. BC(B(O)O)C(=O)F.C; activation energy 124 kJ/mol   ΔE = -39 kJ/mol